Computed reactions and their energies (gas phase, no zero-point energy; products apart; closed-shell steps only; from a machine-learned potential, ±0.03 eV)

Reactant: C[C@@H](S)[C@](C)(ON)[C@H]1S[C@H]1Cl
Product: C[C@@H](S)[C@](C)(ON)/C(S)=C\Cl
Reaction energy: 0.06 eV

Reactant: C[C@@H](S)[C@](C)(ON)[C@H]1S[C@H]1Cl
Product: C[C@@H](S)[C@@](C)(/C=C(/S)Cl)ON
Reaction energy: 0.02 eV

Reactant: C[C@@H](S)[C@](C)(ON)[C@H]1S[C@H]1Cl
Product: C=C([C@H]1S[C@H]1Cl)[C@@H](C)S.NO
Reaction energy: 0.64 eV

Reactant: C[C@@H](S)[C@](C)(ON)[C@H]1S[C@H]1Cl
Product: C/C(=C1\S[C@H]1Cl)[C@@H](C)S.NO
Reaction energy: 0.79 eV


Reactant: C[N+](C)=CO[B-](F)(F)F
Product: CN(C)C(F)OB(F)F
Reaction energy: 1.17 eV

Reactant: C[N+](C)=CO[B-](F)(F)F
Product: C/N=C/[O+](C)[B-](F)(F)F
Reaction energy: 1.22 eV